Reactions found by calculation (gas phase, electronic energies; reactants and products apart; from a machine-learned potential, ±0.8 kcal/mol)

CC/[C:1](C)=C(\O)[O:2][CH:3](C)[NH:4]C>>C/[CH:3]=[N:4]/C.CC[CH:1](C)C(O)=[O:2]
broken O2-C3, N4-H5; formed C1-H5
activation energy 22.6 kcal/mol   ΔE = -12.8 kcal/mol

CC/[C:1](C)=C(\O)[O:2][CH:3](NC)[CH3:4]>>CC[CH:1](C)C(O)=[O:2].CN[CH:3]=[CH2:4]
broken O2-C3, C4-H5; formed C1-H5
activation energy 30.8 kcal/mol   ΔE = -8.3 kcal/mol

CC/C(C)=[C:1](\[OH:2])[O:3]C(C)NC>>CCC(C)=[C:1]=[O:2].CNC(C)[OH:3]
broken C1-O3, O2-H4; formed O3-H4
activation energy 48.6 kcal/mol   ΔE = 16.1 kcal/mol

---

CC/[CH:3]=[CH:4]/PC.N[C:1]1=C(N=[O:2])C1>>CC[C@H:3]1[O:2]N=C2C[C@:1]2(N)[C@@H:4]1PC
formed C1-C4, O2-C3
activation energy 21.0 kcal/mol   ΔE = -37.8 kcal/mol

---

COC[CH:1](C=[OH+:2])[c:3]1cccc[cH:4]1>>COC[CH:1](C=[O:2])[CH:4]1C=C[CH+]C=[CH:3]1
broken C1-C3, O2-H5; formed C1-C4, C3-H5
activation energy 47.5 kcal/mol   ΔE = 26.5 kcal/mol